[R]CC(=O)OC with phosphine (addition): computed barriers for 12 substituents R (gas phase, no zero-point energy; relative to separate molecules; closed-shell steps only; lowest routes found; from a machine-learned potential)

R = dihydroxyboryl: COC(=O)CB(O)O.P → COC(CB(O)O)OP

| R | barrier (kcal/mol) | reaction energy (kcal/mol) |
|---|---|---|
| fluoro | 66.0 ± 0.6 | -2.8 ± 0.5 |
| amino | 66.0 ± 0.5 | 0.1 ± 0.5 |
| phenoxy | 66.3 ± 1.0 | -3.2 ± 0.9 |
| 4-chlorophenyl | 66.7 ± 0.9 | -2.4 ± 0.9 |
| H | 67.5 ± 0.4 | -0.4 ± 0.4 |
| benzyl | 67.7 ± 0.9 | -0.1 ± 0.9 |
| acetoxy | 68.5 ± 0.7 | -1.1 ± 0.7 |
| cyclobutyl | 69.6 ± 0.7 | 0.8 ± 0.7 |
| methylthio | 69.7 ± 0.6 | -0.4 ± 0.6 |
| methoxy | 70.3 ± 0.6 | -2.1 ± 0.6 |
| aminomethyl | 70.4 ± 0.6 | 0.9 ± 0.6 |
| dihydroxyboryl | 75.3 ± 0.6 | 3.2 ± 0.6 |